Addition, calculated reaction energy and barrier (gas phase, no zero-point energy; relative to the pair in contact; closed-shell steps only; machine-learned potential, ±0.6 kcal/mol)

reaction energy, barrier in kcal/mol
- C/N=C\Cl.[C-]#N → CN(C#N)[CH-]Cl: 19.8, 38.4
- CC#C/C=N\C.C[S-] → C/[C-]=C(/C=N\C)SC: 9.9, 14.2
- C/N=C\C=O.[BH4-] → [BH3-][NH+](C)/C=C/[O-]: -26.4, 23.6
- C/N=C/C#N.[CH2-]C#N → C[N-]C=C=NCC#N: 15.9, 34.5
- C=NCCC(=O)O.O=P([O-])(O)O → O=C(O)CCNCOP(=O)([O-])O: -4.2, 51.5
- C/N=C\F.[CH2-]C#N → CN([CH-]F)CC#N: 20.0, 30.7
- C=NCCl.[C-]#N → [CH2-]N(C#N)CCl: 27.3, 47.8
- C#CC/C=N/C.[C-]#N → C/N=C/C/[C-]=C\C#N: -3.2, 25.2
- C=NC.[N-]=[N+]=[N-] → C=NC[N-][NH+]=[N-]: 50.6, 69.1
- C=NCC#CC.[OH-] → C=NC/C(O)=[C-]/C: 0.8, 14.8
- C/N=C\CC(=O)O.[Cl-] → CNC(Cl)CC(=O)[O-]: -1.5, 15.3
- C=CC/C=N/C.C=[O+]C → C=[O+]CCCC/C=N/C: -19.2, 8.9